Isomers by computed energy, kcal/mol (gas phase, no zero-point energy; best shapes found; machine-learned potential)

| isomer | energy |
|---|---|
| C=C1C(=O)COC1(C)Cl | 0 |
| C=C1CC(Cl)C(=O)CO1 | 7 ± 1 |
| C=C1CC(Cl)=C(O)CO1 | 10 ± 1 |
| C[C@]12C[C@@]1(Cl)C(=O)CO2 | 14 ± 1 |
| C[C@]12C[C@@]1(Cl)C(O)=CO2 | 24 ± 1 |
| CC(=O)CC1(Cl)CC1=O | 26 ± 1 |
| C=C1CC1(Cl)C(=O)CO | 33 ± 1 |
| CC1=CC1(Cl)C(=O)CO | 36 ± 1 |

---

| isomer | energy |
|---|---|
| C/C(C#N)=C/CCC(Cl)N=N | 0 |
| CC(=C=N)/C=C/CC(Cl)N=N | 25 ± 1 |
| C=CC(N/N=C\Cl)C(C)=C=N | 27 ± 1 |
| CC1=C([NH-])[N+](=N)C(Cl)CC=C1 | 30 ± 2 |
| C[C@]1(/C=C/C[C@@H](Cl)N=N)C=N1 | 45 ± 1 |